Isomers, calculated energies in kJ/mol (gas phase, no zero-point energy; best shapes found; machine-learned potential)

C=C=CC(=S)C(=O)C=C  0
C#C[C@H]1C(=S)C(=O)[C@@H]1C  30 ± 3
CC1C=C=COC1=C=S  156 ± 3

C/C(N)=N\CC=O  0
C=CO/N=C(\C)N  160 ± 2
CC(=N)N1OC1C  194 ± 2
C=CONC(C)=N  195 ± 2
C=C(N)N1OC1C  226 ± 2

C[C@H]1OP[C@H](C)O1  0
CC(=O)OC(C)P  2 ± 2
C=C(O)OC(C)P  114 ± 2

CCN(C)C(C)=O  0
CCN(C)CC=O  109 ± 2
CCN(C)C1CO1  186 ± 2

C=NC(CC)NC(C)=O  0
CC[C@H]1N=C[C@@](C)(O)N1  16 ± 3
CCC(N)/N=C\C(C)=O  70 ± 3

C#C/C=N\[C@H]1S[C@@H]1C=N  0
C=C=C/N=C\C(=S)C=N  6 ± 3
C#C[C@H]1N=C[C@]1(S)C=N  42 ± 3

CC1=[O+]C(C)CC=CC1  0
CCCC1=CCC(C)=[O+]1  0
CC1=[O+]CC(C)C=CC1  17 ± 2
CC(=O)C[CH+][C@H]1C[C@@H]1C  89 ± 2

CC(=O)[C@H](O)[C@H](C)N  0
C=C(O)[C@H](O)[C@H](C)N  53 ± 2
C[C@@H]1N[C@@](C)(O)[C@@H]1O  72 ± 2

CC(C)=CCC(F)=C=O  0
C=CC(C)(C)C(F)=C=O  12 ± 3
CC1(C)[C@H]2[C@H](F)[C]O[C@H]21  163 ± 3
CC1(C)CC2OC2=C1F  186 ± 3
CC(C)=C(C)OC#CF  191 ± 3
C=C(C)C(C)OC#CF  191 ± 3
CC1(C)CC1OC#CF  232 ± 3

C=CC1=CC=NC1  0
CC1C/C1=C\C#N  74 ± 9
C/C=C1\C=C=NC1  264 ± 9